Isomers by computed energy, kcal/mol (gas phase, no zero-point energy; best shapes found; machine-learned potential)

isomer,energy
CCC(S)NCC(C)=N,0.0
C=C(N)CNC(S)CC,3.2 ± 0.6
C=C(N)C[NH2+]C([S-])CC,17.8 ± 0.6

isomer,energy
CSC(=S)CCl,0.0
CS/C(S)=C\Cl,11.0 ± 0.4
C[SH+]/C([S-])=C\Cl,43.4 ± 0.4

isomer,energy
CC[C@@H]1PCC[C@H]1C,0.0
CC1CCCPCC1,4.3 ± 0.6
C/C=C\CPCCC,18.8 ± 0.6

isomer,energy
B/N=C\c1ccc(OC)cc1,0.0
[BH3-]N=C=C1C=CC(=[O+]C)C=C1,20.0 ± 0.8
BN=C=C1C=CC(OC)=CC1,37.4 ± 0.8

isomer,energy
C=C=C=C1S[C@@H](C)[C@@H](F)C1=O,0.0
C=C=CC(=S)C(=O)C(F)C=C,13.6 ± 0.8
C=C=CC1=[S+]C(C)C(F)=C1[O-],15.6 ± 2.1

isomer,energy
O=C1CC=CC1C(F)F,0.0
FC(F)C1=COCC=C1,16.8 ± 0.6
C=C/C=C(\C=O)C(F)F,20.1 ± 0.6
C/C=C\C(=C=O)C(F)F,21.6 ± 0.6
FC(F)[C@@]12C=CC[C@@H]1O2,26.6 ± 0.6
O=CC1(C(F)F)C=CC1,31.2 ± 0.6

isomer,energy
CC1=C(C=O)C=CCC1,0.0
C=C1CCC=CC1C=O,8.1 ± 0.4
C=C/C=C(/C=O)C(=C)C,19.5 ± 0.4

isomer,energy
Fc1ccc(C2=COCC=C2)cc1,0.0
C=C/C=C(\C=O)c1ccc(F)cc1,1.9 ± 0.9
C=C=C/C(=C\O)c1ccc(F)cc1,20.8 ± 0.9

isomer,energy
CC(=O)C(=C=O)/C=C\CB(O)O,0.0
CC(=O)C1=C(B(O)O)O[C@@H]2C[C@H]12,0.9 ± 0.9
C=CC1OB(O)C(=O)/C1=C(/C)O,1.5 ± 0.9
CC(=O)C(=C=O)/C=C/CB(O)O,2.3 ± 0.8
C=C/C=C(/C(C)=O)C(=O)B(O)O,2.8 ± 0.8
C=C/C=C(/C(=C)O)C(=O)B(O)O,16.6 ± 0.8
C=C=CC1=C(O)[B-](O)(O)[O+]=C1C,17.4 ± 0.8

isomer,energy
C/C=C1/[C@@H](C)CN[C@]1(Cl)CN,0.0
C=C/C(=C(\Cl)CN)C(C)CN,22.6 ± 0.8
C=C[C@@H]([C@H](C)CN)[C@]1(Cl)CN1,35.3 ± 0.8